Loss of hydrogen, calculated (gas phase, electronic energies; products apart; closed-shell steps only; machine-learned potential)

(reaction energy, barrier; kJ/mol)
- CC(O)C(O)(O)NCl → CC(=O)C(O)(O)NCl.[H][H]: 101 ± 2, 376 ± 2
- CC/C(Cl)=N/C → C=N/C(Cl)=C\C.[H][H]: 168 ± 2, 375 ± 2
- CNCNP → C1NCPN1.[H][H]: 57 ± 1, 377 ± 2
- C[C@H]1C(=N)[C@H](O)[C@@]2(O)O[C@@H]12 → C[C@H]1C(=N)[C@H](O)C(=O)C1=O.[H][H]: 55 ± 3, 295 ± 3
- OC1C=NC(=S)CN1 → [C-]#[N+]C(=S)CNC=O.[H][H]: 134 ± 2, 344 ± 2
- O=C1[C@@H](Br)OC[C@H]1O → O=C1COC(Br)C1=O.[H][H]: 130 ± 2, 410 ± 2
- CPC(=O)C(O)Cl → CPC(=O)C(=O)Cl.[H][H]: 102 ± 2, 391 ± 2
- CP(C)C(C)(O)CS → CP(C)C(C)(O)C=S.[H][H]: 134 ± 2, 376 ± 2
- CC(C)(C)[SiH2]CO → CC(C)(C)[SiH]1CO1.[H][H]: 80 ± 2, 258 ± 2
- COC(C=N)OCCl → COC(C#N)OCCl.[H][H]: 94 ± 2, 441 ± 9
- CB(C)N → NB1CC1.[H][H]: 257 ± 1, 499 ± 8
- CC/C(=C(\O)OC)C(O)O → C/C=C(\C(=O)OC)C(O)O.[H][H]: 27 ± 2, 221 ± 2